Calculated barriers (electronic energies, gas phase; relative to the pair in contact; machine-learned potential, ±0.7 kcal/mol)

Start: CS(=O)(=O)CC(=O)F.C[C+](C)C
- CC(C)(C)F.CS(=O)(=O)CC#[O+]: Ea = 13 kcal/mol  (halogen transfer)
Start: CC#[O+].CP(C)CC(=O)F
- CC(=O)F.CP(C)CC#[O+]: Ea = 11 kcal/mol  (halogen transfer)
Start: CC#[O+].CC(C)CC(=O)F
- CC(=O)F.CC(C)CC#[O+]: Ea = 11 kcal/mol  (halogen transfer)
- C=C=O.CC(C)CC(=[OH+])F: Ea = 32 kcal/mol  (hydrogen transfer between molecules)
Start: CC(=O)[O-].O=CCC(=O)F
- CC(=O)O.O=C(F)/C=C/[O-]: Ea = 3 kcal/mol  (hydrogen transfer between molecules)
- C=C([O-])F.CC(=O)OC=O: Ea = 25 kcal/mol  (substitution at carbon)
- CC(=O)OC(O)/C=C(\[O-])F: Ea = 44 kcal/mol  (addition)
- CC(=O)OC(O)(F)/C=C/[O-]: Ea = 49 kcal/mol  (addition)
Start: O=C(F)CCF.[Cl-]
- [O-]C(F)(F)CCCl: Ea = 32 kcal/mol
- F.[O-]/C(F)=C\CCl: Ea = 33 kcal/mol
- FCCCl.[C-]#[O+].[F-]: Ea = 65 kcal/mol  (loss of fluoride)
- O=C(F)/C=C/F.[Cl-].[H][H]: Ea = 65 kcal/mol  (loss of hydrogen)
Start: C=C[O-].O=C(F)Cc1ccc([N+](=O)[O-])cc1
- C=COc1ccc(CC(=O)F)cc1.O=N[O-]: Ea = 12 kcal/mol  (substitution at carbon)
Start: C=C[O-].O=C(F)Cc1ccccc1
- C=CO.[O-]/C(F)=C/c1ccccc1: Ea = 6 kcal/mol  (hydrogen transfer between molecules)
- C=COCc1ccccc1.[C-]#[O+].[F-]: Ea = 86 kcal/mol  (loss of fluoride)
Start: C=CCCC(=O)F.[Cl-]
- C=C([O-])F.C=CCCl: Ea = 53 kcal/mol
- C=CCCCl.[C-]#[O+].[F-]: Ea = 60 kcal/mol  (loss of fluoride)